Easiest reactions found, calculated (gas phase, no zero-point energy; reactants and products apart; closed-shell steps only)

From CC1(CNCl)CO1
  CC1(C=N)CO1.Cl   barrier 2.51 ± 0.09 eV, ΔE = -0.47 ± 0.02 eV
  CC(C=O)CNCl   barrier 2.73 ± 0.09 eV, ΔE = -0.84 ± 0.02 eV
  C=C(CO)CNCl   barrier 2.76 ± 0.02 eV, ΔE = -0.25 ± 0.02 eV
  C/C(=C/NCl)CO   barrier 2.78 ± 0.02 eV, ΔE = -0.42 ± 0.02 eV
  CC1(NCCl)CO1   barrier 3.17 ± 0.02 eV, ΔE = -1.00 ± 0.02 eV
  C=NCl.CC1CO1   barrier 4.51 ± 0.02 eV, ΔE = 0.90 ± 0.02 eV

* * *

From CC(=O)/C(F)=C/C#N
  CC1=C(F)C(C#N)O1   barrier 2.67 ± 0.02 eV, ΔE = 1.55 ± 0.02 eV
  C=C(O)/C(F)=C/C#N   barrier 3.04 ± 0.03 eV, ΔE = 0.35 ± 0.02 eV
  N=C=CC1(F)CC1=O   barrier 4.45 ± 0.03 eV, ΔE = 2.37 ± 0.02 eV
  CC(=O)C(F)=C=C=N   barrier 4.66 ± 0.02 eV, ΔE = 1.61 ± 0.02 eV

* * *

From C=C(F)C(F)C(C)C
  C=C(F)C=C(C)C.F   barrier 2.75 ± 0.02 eV, ΔE = 0.40 ± 0.02 eV
  C/C(F)=C\F.C=CC   barrier 2.77 ± 0.02 eV, ΔE = 1.26 ± 0.02 eV
  C/C(F)=C/F.C=CC   barrier 2.80 ± 0.02 eV, ΔE = 1.26 ± 0.02 eV
  CC(C)/C=C(/F)CF   barrier 3.01 ± 0.03 eV, ΔE = 0.18 ± 0.02 eV
  C#CC(F)C(C)C.F   barrier 3.33 ± 0.02 eV, ΔE = 1.22 ± 0.02 eV
  C=C=C(F)C(C)C.F   barrier 3.56 ± 0.02 eV, ΔE = 1.21 ± 0.02 eV
  C=C(F)CF.C=CC   barrier 3.75 ± 0.09 eV, ΔE = 1.24 ± 0.02 eV

* * *

From F[C@@H]1CO[C@@]1(F)Br
  Br.FC1=C(F)OC1   barrier 2.18 ± 0.02 eV, ΔE = 1.58 ± 0.02 eV
  O=C(F)C(F)CBr   barrier 2.43 ± 0.02 eV, ΔE = -1.24 ± 0.02 eV
  FC1(F)OCC1Br   barrier 2.44 ± 0.02 eV, ΔE = -0.56 ± 0.02 eV
  C=CF.O=C(F)Br   barrier 2.58 ± 0.02 eV, ΔE = -0.13 ± 0.02 eV
  FC[C@@H]1O[C@@]1(F)Br   barrier 3.16 ± 0.02 eV, ΔE = 0.31 ± 0.02 eV
  F.FC1(Br)C=CO1   barrier 3.38 ± 0.02 eV, ΔE = 0.91 ± 0.02 eV
  FC(F)(Br)C1CO1   barrier 3.55 ± 0.02 eV, ΔE = 0.16 ± 0.02 eV

* * *

From N=C1OC(=O)C1=O.S=C/C(Br)=C\Cl
  O=C1O[C@@]2(NSC=C(Br)[C@H]2Cl)C1=O   barrier 0.50 ± 0.04 eV, ΔE = -1.44 ± 0.04 eV
  N=C1OC(=O)[C@@]12OSC=C(Br)[C@@H]2Cl   barrier 0.78 ± 0.04 eV, ΔE = -0.98 ± 0.04 eV
  N=C1OC(=O)/C1=[O+]\C(Cl)/C(Br)=C/[S-]   barrier 1.41 ± 0.10 eV, ΔE = 1.03 ± 0.10 eV
  N=C1O[C@@H](Cl)[C@@](Br)(C=S)C(=O)C1=O   barrier 1.61 ± 0.04 eV, ΔE = -0.98 ± 0.04 eV
  N=C1O[C@@](O)([C@H](Cl)C(Br)=C=S)C1=O   barrier 1.86 ± 0.04 eV, ΔE = -0.40 ± 0.04 eV

* * *

From C=CC(O)C(F)=C=O
  C=C[C@@H]1OC(=O)[C@H]1F   barrier 2.30 ± 0.03 eV, ΔE = -1.20 ± 0.02 eV
  C=CC=O.OC#CF   barrier 2.36 ± 0.03 eV, ΔE = 2.09 ± 0.03 eV
  C=CC1OC(O)=C1F   barrier 2.88 ± 0.03 eV, ΔE = 0.36 ± 0.03 eV

* * *

From CCN(S)/C=N/C#N
  CC/N=C/N(S)C#N   barrier 2.08 ± 0.03 eV, ΔE = 0.52 ± 0.02 eV
  C=C.N#CN/C=N/S   barrier 2.61 ± 0.02 eV, ΔE = 1.36 ± 0.02 eV

* * *

From CC[C@@H]1C=CS[C@@]1(Cl)N=O
  CCc1ccsc1Cl.N=O   barrier 1.40 ± 0.03 eV, ΔE = 0.27 ± 0.03 eV
  CC/C(=C/C=S)C(Cl)N=O   barrier 3.10 ± 0.03 eV, ΔE = 0.62 ± 0.03 eV

* * *

From c1ccc([O+]2[C@@H]3CCC[C@@H]32)cc1
  C1=CC([C@@]23CCC[C@@H]2O3)C=C[CH+]1   barrier 2.86 ± 0.02 eV, ΔE = 0.63 ± 0.02 eV

* * *

From C/C=C/C#CC(C)F
  CC=C=C(F)/C=C/C   barrier 2.72 ± 0.02 eV, ΔE = 0.06 ± 0.02 eV
  CC=C=C=C=CC.F   barrier 3.31 ± 0.03 eV, ΔE = 1.25 ± 0.03 eV
  C=CC=C=CC(C)F   barrier 3.52 ± 0.02 eV, ΔE = -0.02 ± 0.02 eV
  CCC=C=C1CC1F   barrier 3.64 ± 0.02 eV, ΔE = 1.01 ± 0.02 eV

* * *

From C=C1C[C@@]2(C)N[C@H]2O1
  CC(=O)CC1(C)C=N1   barrier 2.05 ± 0.02 eV, ΔE = 0.32 ± 0.02 eV
  C=C1C=C(C)C(N)O1   barrier 2.64 ± 0.02 eV, ΔE = -0.90 ± 0.02 eV
  C=C1CC(C)N=CO1   barrier 2.74 ± 0.02 eV, ΔE = -0.83 ± 0.02 eV
  C=C1CC(=C)C(N)O1   barrier 2.92 ± 0.02 eV, ΔE = -0.52 ± 0.02 eV
  C=C1CC(C)=NCO1   barrier 3.07 ± 0.02 eV, ΔE = -0.59 ± 0.02 eV
  C=C=C[C@@]1(C)N[C@H]1O   barrier 4.23 ± 0.03 eV, ΔE = 1.07 ± 0.02 eV

* * *

From CC1=C(C)C(C)(F)NCC1
  CC1=NCCC(C)=C1C.F   barrier 1.45 ± 0.03 eV, ΔE = 0.50 ± 0.03 eV
  CC1=CCNC(C)=C1C.F   barrier 1.59 ± 0.03 eV, ΔE = 0.70 ± 0.03 eV
  C=C(C)/C(C)=C(\C)F.C=N   barrier 2.95 ± 0.03 eV, ΔE = 1.99 ± 0.03 eV
  CC(=N)/C(C)=C(/C)CCF   barrier 4.41 ± 0.03 eV, ΔE = 0.85 ± 0.03 eV
  C.CC1=C(C)C(F)=NCC1   barrier 4.55 ± 0.03 eV, ΔE = 0.59 ± 0.03 eV